Computed reactions, easiest found (electronic energies, gas phase; reactants and products apart)

NC(F)=C=C=O

| product | reaction energy (eV) | barrier (eV) |
|---|---|---|
| N=C(F)C=C=O | -0.50 ± 0.02 | 1.95 ± 0.02 |
| F.N=C=C=C=O | 0.53 ± 0.02 | 2.09 ± 0.02 |
| NC#CC(=O)F | 0.12 ± 0.02 | 2.22 ± 0.02 |
| N=C(F)C#CO | 1.07 ± 0.02 | 2.51 ± 0.02 |


C=NC1(O)CNO1

| product | reaction energy (eV) | barrier (eV) |
|---|---|---|
| C=NC(=O)CNO | -0.67 ± 0.02 | 1.59 ± 0.02 |
| C=N.O=C1CNO1 | 0.08 ± 0.02 | 1.86 ± 0.02 |
| C=N.C=NC(=O)O | -1.77 ± 0.02 | 1.88 ± 0.09 |
| [O-][NH+]1CN=C(O)C1 | -0.35 ± 0.02 | 2.00 ± 0.09 |
| C=NO/C(O)=N\C | -0.61 ± 0.02 | 2.29 ± 0.09 |


C#CP1CCC1.c1ccccc1

| product | reaction energy (eV) | barrier (eV) |
|---|---|---|
| C1=C[C@@H]2C=C[C@H]1C=C2P1CCC1 | -0.12 ± 0.04 | 1.58 ± 0.04 |
| C#CP1CCC1C1C=CCC=C1 | 0.47 ± 0.04 | 3.32 ± 0.04 |
| C#CP1CC(C2C=CCC=C2)C1 | 0.42 ± 0.04 | 3.50 ± 0.04 |